Easiest reactions found, calculated (gas phase, electronic energies; reactants and products apart; closed-shell steps only; machine-learned potential)

reaction, barrier, reaction energy (kcal/mol)
ON1CC1(O)C(F)=S>>O[C@]12CN1O[C@]2(F)S  39 ± 1  5 ± 1
ON1CC1(O)C(F)=S>>O=NC/C(O)=C(\F)S  44 ± 1  1 ± 1
ON1CC1(O)C(F)=S>>O.OC1(C(F)=S)C=N1  66 ± 1  -16 ± 1
C1=C2OCC2O1.[SiH3]/C=C1\CN1>>[SiH3][C@H](C1=NC1)[C@@]12CO[C@@H]1CO2  10 ± 1  -71 ± 1
C1=C2OCC2O1.[SiH3]/C=C1\CN1>>C(/[SiH2][C@H]1O[C@H]2CO[C@H]21)=C1/CN1  27 ± 1  -70 ± 1
C=C(C)NCON>>CC1(C)NCON1  60 ± 1  -13 ± 1
C=C(C)NCON>>C=C(C)NN.C=O  61 ± 2  5 ± 1
C=C(C)NCON>>CC(C)=NCON  64 ± 1  -2 ± 1